ClC/C=C/c1cccs1 with 12 partners: lowest computed barriers found (gas phase, electronic energies; relative to separate molecules; machine-learned potential, ±0.04 eV)

barrier and reaction energy in eV
cyclopentadiene → ClC/C=C/[C@@]12C=C[C@@H](S1)[C@H]1C=CC[C@H]12   1.35   -0.17
methylenetrimethylphosphorane → CP1(C)(C)CC(CCl)C1c1cccs1   0.66   -0.60
isoprene → CC1=CC[C@@H](c2cccs2)[C@H](CCl)C1   0.92   -1.87
formonitrile oxide → ClC[C@@H]1C=NO[C@H]1c1cccs1   0.56   -1.80
N,N-dimethylvinylamine → CN(C)[C@@H]1C[C@@H]2C=CSC2=C[C@@H]1CCl   1.37   -0.75
hydroxyborane → OBC(CCCl)c1cccs1   0.81   -1.40
formic acid → O=COC(CCCl)c1cccs1   1.49   -0.51
methylborane → CBC(CCl)Cc1cccs1   -0.01   -1.31
silane → [SiH3]C1C=CS/C1=C/CCCl   1.59   -0.45
nitric acid → ON1O[C@@H](CCl)[C@H](c2cccs2)O1   1.35   -0.31
ozone → ClC[C@@H]1OOO[C@H]1c1cccs1   0.04   -2.30
methyl vinyl ether → CO[C@@H]1C[C@H]2C=CSC2=C[C@H]1CCl   1.37   -0.93